Computed reactions, easiest found (gas phase, no zero-point energy; relative to the pair in contact; products in contact; ±3 kJ/mol)

reactant: C=[N+]([O-])[O-].CC(=O)NCC=O
product: C=[N+]([O-])O.CC(=O)N/C=C\[O-]
reaction energy: 58 kJ/mol
barrier: 65 kJ/mol

reactant: C=[N+]([O-])[O-].CC(=O)NCC=O
product: CC(=O)N(CC=O)N([O-])CO
reaction energy: -17 kJ/mol
barrier: 290 kJ/mol

reactant: C=[N+]([O-])[O-].CC(=O)NCC=O
product: C=N[O-].CC(=O)[NH+]([O-])CC=O
reaction energy: 209 kJ/mol
barrier: 369 kJ/mol